Calculated barriers (gas phase, electronic energies; relative to separate molecules; closed-shell steps only)

From C#[N+][O-].N#CCC1=CC(=O)OC1=O

| product | barrier (kcal/mol) |
|---|---|
| N#CC[C@]12ON=C[C@H]1C(=O)OC2=O | 13.8 ± 0.9 |
| O=C1C=C(Cc2ncno2)C(=O)O1 | 15.6 ± 0.9 |
| N#CCC1=CC(=O)OC12OC=NO2 | 19.1 ± 0.9 |
| N#CC/C1=C/C(=O)O/C=N\OC1=O | 37.8 ± 0.9 |
| C#N.N#CCC1=CC2(OO2)OC1=O | 55.8 ± 0.9 |
| N#CCC1=CC(=O)OC1=O.[C-]#[N+]O | 59.4 ± 0.9 |

From OC1(CS)CCO1

| product | barrier (kcal/mol) |
|---|---|
| O=C(CS)CCO | 40.4 ± 0.5 |
| C=C.O=C(O)CS | 57.8 ± 0.5 |
| O=C1CCCO1.S | 68.3 ± 0.5 |
| O.SCC1=CCO1 | 72.6 ± 0.5 |

From C=C(C)[C@](N)(F)[C@H](C)O

| product | barrier (kcal/mol) |
|---|---|
| C=C(C)C(=N)C(C)O.F | 31.2 ± 0.6 |
| CC(C)=C(N)F.CC=O | 54.7 ± 0.6 |
| C=C(C)C(N)F.CC=O | 99.3 ± 0.6 |

From CC(O)CNC(C)C

| product | barrier (kcal/mol) |
|---|---|
| C/C=C\NC(C)C.O | 73.8 ± 0.6 |
| C[C-](O)C[NH2+]C(C)C | 76.2 ± 0.6 |
| C.CC(C)NCC=O | 91.5 ± 0.6 |
| CC=O.CNC(C)C | 95.2 ± 0.6 |
| C.C=CNCC(C)O | 109.5 ± 0.6 |

From F.O=C1C=C(O)C(=O)O1

| product | barrier (kcal/mol) |
|---|---|
| O=C1OC(O)(F)C=C1O | 39.8 ± 0.6 |
| O=C(O)/C=C(/O)C(=O)F | 44.4 ± 0.6 |
| O=C1CC(O)(F)C(=O)O1 | 46.2 ± 0.7 |
| O=C1OC(=O)[C@H](F)[C@H]1O | 69.1 ± 0.6 |
| O=C1OC([O-])=C([OH2+])C1F | 69.8 ± 0.6 |

From O=C1SCC(O)C1=O

| product | barrier (kcal/mol) |
|---|---|
| O=C1SCC1O.[C-]#[O+] | 46.7 ± 0.6 |
| O=C1SC[C@H]2O[C@@]12O | 56.5 ± 0.6 |
| O=C1OC(CS)C1=O | 58.8 ± 0.6 |
| O=C=C(O)SCC=O | 63.4 ± 0.6 |
| O=CCSC=O.[C-]#[O+] | 69.2 ± 0.6 |
| O=CC(=O)C(O)C=S | 69.5 ± 0.6 |
| O=C1[C@H]2CS[C@]1(O)O2 | 78.1 ± 0.6 |

From C1=CCC=C1.CP(C)C1=CC(=O)OC1=O

| product | barrier (kcal/mol) |
|---|---|
| CP(C)[C@]12C(=O)OC(=O)[C@H]1[C@@H]1C=C[C@H]2C1 | 10.6 ± 1.1 |
| CP(C)[C@H]1C(=O)OC(=O)[C@@H]1C1C=CC=C1 | 26.0 ± 1.1 |

From BC.C#CC1=CC(=O)OC1=O

| product | barrier (kcal/mol) |
|---|---|
| C#CC1(BC)CC(=O)OC1=O | 2.6 ± 0.8 |
| C#C[C@H]1C(=O)OC(=O)[C@@H]1BC | 4.1 ± 0.8 |
| CBC=C=C1CC(=O)OC1=O | 32.2 ± 0.8 |
| C=C=C1C(=O)OC(=O)C1BC | 32.6 ± 0.8 |
| C#CC1=C(OBC)OC(=O)C1 | 48.9 ± 0.8 |
| C#CC1C=C(OBC)OC1=O | 52.4 ± 0.9 |

From CBC.O=C1C=C(C(=O)O)C(=O)O1

| product | barrier (kcal/mol) |
|---|---|
| CB(C)C1(C(=O)O)CC(=O)OC1=O | 7.3 ± 0.9 |
| CB(C)OC1OC(=O)C=C1C(=O)O | 10.0 ± 0.9 |
| CB(C)O/C(O)=C1\CC(=O)OC1=O | 10.4 ± 0.9 |
| CB(C)O/C(O)=C/C=C=O.O=C=O | 14.7 ± 0.9 |
| CB(C)OC1=C(C(=O)O)CC(=O)O1 | 48.1 ± 1.0 |
| CB(C)OC1=CC(C(=O)O)C(=O)O1 | 55.0 ± 1.0 |

From CC1CCONC1=N

| product | barrier (kcal/mol) |
|---|---|
| CC1CCON=C1N | 44.6 ± 0.6 |
| CC(CC=O)C(=N)N | 50.5 ± 0.6 |
| CC(C#N)CCON | 66.4 ± 0.6 |
| CC1=C(N)NOCC1 | 72.4 ± 0.6 |

From C=CC=C.CS(=O)C1=CC(=O)OC1=O

| product | barrier (kcal/mol) |
|---|---|
| CS(=O)C12CC=CCC1C(=O)OC2=O | 13.3 ± 1.0 |
| C=CC(=C)C1C(=O)OC([O-])=C1[S+](C)O | 42.4 ± 1.0 |

From C#[N+][O-].COC1=CC(=O)OC1=O

| product | barrier (kcal/mol) |
|---|---|
| CO[C@]12ON=C[C@H]1C(=O)OC2=O | 12.0 ± 0.9 |
| CO/C1=C/C(=O)O/C=N\OC1=O | 36.8 ± 0.9 |
| CO/N=C\OC1=CC(=O)OC1=O | 68.8 ± 0.9 |